Addition, calculated (gas phase, no zero-point energy; relative to separate molecules; closed-shell steps only; machine-learned potential)

barrier, reaction energy in kJ/mol
- C[SiH](N)Cl.O=C=C(F)F → C[Si](N)(Cl)C(F)(F)C=O: 50 ± 3, -229 ± 3
- C1CC1C1CN1.C=[O+][O-] → OOC[C@@H]1N[C@@H]1C1CC1: 83 ± 3, -219 ± 3
- BO.c1coc(C2CN2)c1 → OB[C@@]1([C@@H]2CN2)CC=CO1: 116 ± 3, -54 ± 3
- Cl.c1csc(C2CN2)c1 → Cl[C@@]1([C@H]2CN2)C=CCS1: 128 ± 3, 12 ± 3
- C#CP/C=C\F.ClC1CC=CC1 → F/C=C\P/C=C/[C@@H]1C=C[C@@H](Cl)C1: 132 ± 4, -152 ± 4
- C=C1CNCP1.C=CC(F)N=C → C=N/C(F)=C/CCC1CNCP1: 141 ± 4, -115 ± 4
- CC1=C([SiH3])B1.CC1N=C1CBr → C=C1B[C@@]1([SiH3])[C@]1(CBr)N[C@H]1C: 157 ± 3, -34 ± 3
- CC(=O)O.NC1CN1 → CC(O)(O)NC1CN1: 159 ± 2, -6 ± 2
- Cl.Nc1ccc(C2CN2)cc1 → NC1=C[C@@H](Cl)[C@H]([C@H]2CN2)C=C1: 161 ± 4, 64 ± 3
- C[SiH]1C=NC1.O=c1ocns1 → C[Si]1(N2COC(=O)S2)C=NC1: 177 ± 3, -122 ± 3
- C=P.COC(=O)C1CN1 → C=PO[C@@H](OC)[C@@H]1CN1: 197 ± 3, -33 ± 3
- C=CO.OB(O)C1CN1 → C[C@@H](O)OB(O)[C@H]1CN1: 205 ± 3, -74 ± 3
- C1=CCC=C1.C1CN1 → C1=CCC(N2CC2)C1: 205 ± 2, -71 ± 2
- C=CC(=C)C.COC(=O)C1CN1 → C=C(C)CCN1CC1C(=O)OC: 225 ± 4, -58 ± 4
- C=CC=C.O=CC1CN1 → C=C=CCOCC1CN1: 233 ± 3, 50 ± 3
- C#N.OCC1CN1 → N=COCC1CN1: 234 ± 2, -48 ± 2
- C1=CCC=C1.ClCC1CN1 → Cl[C@@H]([C@H]1C=CCC1)[C@H]1CN1: 235 ± 9, -89 ± 3
- C=CO.ClCC1CN1 → OCCN1CC1CCl: 257 ± 2, -79 ± 2
- FC(F)(F)OC1CN1.c1ccoc1 → FC(F)(F)O[C@@H]1N[C@@H]1[C@@H]1C=CCO1: 269 ± 4, -17 ± 4
- BrC1CN1.C=P → PCC1(Br)CN1: 269 ± 2, -114 ± 2
- C=CN(C)C.c1csc(C2CN2)c1 → CN(C)CCN1CC1c1cccs1: 293 ± 4, -63 ± 4
- O=CC1CN1.Oc1ccccc1 → O=C[C@@H]1CN1[C@@H]1C=CC=C(O)C1: 301 ± 4, 67 ± 4
- C#CCC1CN1.CP(C)C → C=C(CC1CN1)CP(C)C: 329 ± 3, -154 ± 3
- C1CC1C1CN1.C=COC → CO[C@@H](C)[C@]1(C2CC2)CN1: 381 ± 3, -97 ± 3
- C1CC1C1CN1.C=CN(C)C → CN(C)CCC1(C2CC2)CN1: 404 ± 4, -87 ± 3